Lowest calculated barriers found (gas phase, electronic energies; products apart, ions in contact; closed-shell steps only; from a machine-learned potential)

reactant: C#C/C(CCO)=C(\O)Cl
product: C=C=C(CCO)C(=O)Cl
barrier: 35 ± 1 kcal/mol
reaction energy: -17 ± 1 kcal/mol

reactant: C#C/C(CCO)=C(\O)Cl
product: C#CC(=C=O)CCO.Cl
barrier: 52 ± 1 kcal/mol
reaction energy: 13 ± 1 kcal/mol

reactant: C#C/C(CCO)=C(\O)Cl
product: C#CC(=C)C(O)Cl.C=O
barrier: 54 ± 1 kcal/mol
reaction energy: 23 ± 1 kcal/mol

reactant: C#C/C(CCO)=C(\O)Cl
product: O=C(Cl)C1=CCOCC1
barrier: 68 ± 1 kcal/mol
reaction energy: -42 ± 1 kcal/mol

reactant: C#C/C(CCO)=C(\O)Cl
product: C=C=C1CCOC1(O)Cl
barrier: 70 ± 1 kcal/mol
reaction energy: -14 ± 1 kcal/mol

reactant: CNCOCC(=N)N
product: CN1COCC1(N)N
barrier: 51 ± 1 kcal/mol
reaction energy: -2 ± 1 kcal/mol

reactant: CNCOCC(=N)N
product: C=NC.N=C(N)CO
barrier: 53 ± 1 kcal/mol
reaction energy: 14 ± 1 kcal/mol

reactant: CNCOCC(=N)N
product: N=C(N)CO.[CH]NC
barrier: 53 ± 1 kcal/mol
reaction energy: 50 ± 1 kcal/mol

reactant: CNCOCC(=N)N
product: C=C(N)N.CNC=O
barrier: 62 ± 1 kcal/mol
reaction energy: -5 ± 1 kcal/mol

reactant: CNCOCC(=N)N
product: CNCOCC#N.N
barrier: 66 ± 1 kcal/mol
reaction energy: 15 ± 1 kcal/mol

reactant: CNCOCC(=N)N
product: CNCOC=C(N)N
barrier: 67 ± 1 kcal/mol
reaction energy: 11 ± 1 kcal/mol

reactant: CNCOCC(=N)N
product: C=O.CNCC(=N)N
barrier: 70 ± 1 kcal/mol
reaction energy: 14 ± 1 kcal/mol

reactant: CNCOCC(=N)N
product: CNC1OCC1(N)N
barrier: 96 ± 1 kcal/mol
reaction energy: 10 ± 1 kcal/mol

reactant: COC/C(CO)=C1\CC=NN1
product: C=C(COC)C1=NN=CC1.O
barrier: 37 ± 1 kcal/mol
reaction energy: 8 ± 1 kcal/mol

reactant: COC/C(CO)=C1\CC=NN1
product: COC/C(CO)=C1\CC=[NH+][N-]1
barrier: 68 ± 1 kcal/mol
reaction energy: 21 ± 1 kcal/mol

reactant: COC/C(CO)=C1\CC=NN1
product: C=C/N=[NH+]/[C-]=C(/CO)COC
barrier: 89 ± 1 kcal/mol
reaction energy: 66 ± 1 kcal/mol

reactant: CC[SiH2]C(F)(CC)C(C)C
product: CC[C@@H](C(C)C)[Si@@H](F)CC
barrier: 38 ± 1 kcal/mol
reaction energy: -53 ± 1 kcal/mol

reactant: CC[SiH2]C(F)(CC)C(C)C
product: C=C.CCC(F)([SiH3])C(C)C
barrier: 92 ± 1 kcal/mol
reaction energy: 33 ± 1 kcal/mol

reactant: NC(N)(O)C(=O)F
product: NC(=[NH2+])C([O-])(O)F
barrier: 30 ± 1 kcal/mol
reaction energy: 10 ± 1 kcal/mol

reactant: NC(N)(O)C(=O)F
product: F.NC(N)=O.[C-]#[O+]
barrier: 34 ± 1 kcal/mol
reaction energy: -4 ± 1 kcal/mol

reactant: NC(N)(O)C(=O)F
product: N.NC(=O)C(=O)F
barrier: 39 ± 1 kcal/mol
reaction energy: 0 ± 1 kcal/mol

reactant: NC(N)(O)C(=O)F
product: NC1(N)OC1(O)F
barrier: 58 ± 1 kcal/mol
reaction energy: 23 ± 1 kcal/mol

reactant: S=CC1=CCC1
product: C=CC(=C)C=S
barrier: 35 ± 1 kcal/mol
reaction energy: -6 ± 1 kcal/mol

reactant: S=CC1=CCC1
product: C1=C2CCC2S1
barrier: 40 ± 1 kcal/mol
reaction energy: 22 ± 1 kcal/mol

reactant: COC[OH+]/C=C/N(C)C
product: C=O.C[N+](C)(C)/C=C/O
barrier: 20 ± 1 kcal/mol
reaction energy: -26 ± 1 kcal/mol

reactant: O=C(CN1CS1)C(=S)NN=S
product: N=C(SN=S)C(=O)CN1CS1
barrier: 33 ± 1 kcal/mol
reaction energy: -3 ± 2 kcal/mol

reactant: O=C(CN1CS1)C(=S)NN=S
product: O=C(CN1CS1)C(=S)/N=N/S
barrier: 36 ± 1 kcal/mol
reaction energy: 9 ± 1 kcal/mol

reactant: O=C(CN1CS1)C(=S)NN=S
product: O=C(CN1CS1)/C(S)=N\N=S
barrier: 42 ± 2 kcal/mol
reaction energy: 14 ± 2 kcal/mol

reactant: C=C(Cl)[C@@]1(C)C(=S)[C@]1(O)CC
product: C=C(Cl)/C(C)=C1/SC1(O)CC
barrier: 9 ± 1 kcal/mol
reaction energy: -21 ± 1 kcal/mol

reactant: C=C(Cl)[C@@]1(C)C(=S)[C@]1(O)CC
product: C=C(Cl)/C(C)=C(\S)C(=O)CC
barrier: 12 ± 1 kcal/mol
reaction energy: -28 ± 1 kcal/mol

reactant: C=C(Cl)[C@@]1(C)C(=S)[C@]1(O)CC
product: CCC1(O)C(=S)CC(Cl)=C1C
barrier: 41 ± 1 kcal/mol
reaction energy: -43 ± 1 kcal/mol

reactant: CC1(C)NC=CCO1
product: C=CC=N.CC(C)=O
barrier: 39 ± 1 kcal/mol
reaction energy: 17 ± 1 kcal/mol

reactant: CC1(C)NC=CCO1
product: CC(C)=N/C=C\CO
barrier: 59 ± 1 kcal/mol
reaction energy: 9 ± 1 kcal/mol

reactant: CC1(C)NC=CCO1
product: CC1(C)N=CC=CO1.[H][H]
barrier: 68 ± 1 kcal/mol
reaction energy: 25 ± 1 kcal/mol

reactant: CC1(C)NC=CCO1
product: C=C(C)OC/C=C\N
barrier: 73 ± 1 kcal/mol
reaction energy: 17 ± 1 kcal/mol

reactant: CC1(C)NC=CCO1
product: C.CC1=NC=CCO1
barrier: 91 ± 1 kcal/mol
reaction energy: 10 ± 1 kcal/mol

reactant: CC1(C)NC=CCO1
product: CC1(C)[NH2+]C=[C-]CO1
barrier: 110 ± 1 kcal/mol
reaction energy: 67 ± 1 kcal/mol

reactant: C=C1COC(=O)[C@@H](C)[C@@H]1Cl
product: C=CC(=O)OC/C(C)=C\Cl
barrier: 65 ± 1 kcal/mol
reaction energy: 14 ± 1 kcal/mol

reactant: C=C1COC(=O)[C@@H](C)[C@@H]1Cl
product: C=C1COC(O)=C(C)C1Cl
barrier: 71 ± 1 kcal/mol
reaction energy: 14 ± 1 kcal/mol

reactant: C=C1COC(=O)[C@@H](C)[C@@H]1Cl
product: C=C(CO)C(Cl)C(C)=C=O
barrier: 74 ± 1 kcal/mol
reaction energy: 31 ± 1 kcal/mol

reactant: C=C1COC(=O)[C@@H](C)[C@@H]1Cl
product: C[C@@]12COC(=O)[C@@H](C1)[C@@H]2Cl
barrier: 97 ± 1 kcal/mol
reaction energy: -1 ± 1 kcal/mol

reactant: O=C(F)C1=CCNC1
product: [O-]/C(F)=C1/CC=[NH+]C1
barrier: 51 ± 1 kcal/mol
reaction energy: 36 ± 1 kcal/mol

reactant: O=C(F)C1=CCNC1
product: C=NC/C=C/C(=O)F
barrier: 78 ± 1 kcal/mol
reaction energy: 13 ± 1 kcal/mol

reactant: O=C(F)C1=CCNC1
product: C=NCC(=C)C(=O)F
barrier: 84 ± 1 kcal/mol
reaction energy: 13 ± 1 kcal/mol